Calculated reactions, lowest barriers found (gas phase, no zero-point energy; reactants and products apart; closed-shell steps only; machine-learned potential)

# C#[N+][O-].CP(C)CO
  C#N.CPC.O=CO   Ea = 81.5 ± 2.1 kcal/mol, ΔE -54.6 ± 0.6 kcal/mol

---

# O=[O+][O-].OCc1ccc(F)cc1
  OC[C@]12C=CC(F)=C[C@H]1OOO2   Ea = 11.2 ± 0.8 kcal/mol, ΔE -26.0 ± 0.9 kcal/mol
  OCC1=CC=C(F)[C@H]2OOO[C@@H]12   Ea = 13.5 ± 0.9 kcal/mol, ΔE -22.1 ± 0.9 kcal/mol
  OCc1ccc(F)cc1OOO   Ea = 34.1 ± 2.2 kcal/mol, ΔE -44.5 ± 0.8 kcal/mol
  OCc1ccc(F)c(OOO)c1   Ea = 36.5 ± 2.2 kcal/mol, ΔE -40.8 ± 0.8 kcal/mol